Computed reactions, easiest found (gas phase, no zero-point energy; from a machine-learned potential, ±0.5 kcal/mol)

SCC1=C[C]OC1

| product | barrier (kcal/mol) | reaction energy (kcal/mol) |
|---|---|---|
| C=C(C=C=O)CS | 16.6 | -38.1 |
| C1=CC2(CO1)CS2 | 51.0 | -38.2 |
| SCC1=C[C@@H]2O[C@H]12 | 68.9 | 12.0 |